Retro-[2+2] cycloaddition: 12 computed examples (electronic energies, gas phase; products apart; closed-shell steps only)

barrier, reaction energy in kcal/mol
C=C1N=NC1CC>>C=C=CCC.N#N  30 ± 2  -45 ± 1
CC(C)C1(NO)NSN1>>CC(C)C(=N)NO.N=S  36 ± 1  12 ± 2
CC(Cl)N1CCO1>>C=NC(C)Cl.C=O  38 ± 2  -22 ± 1
CC1(N)CCO1>>C=C(C)N.C=O  39 ± 1  15 ± 1
C=CN[C@@H]1OC[C@@]1(C)N=C>>C=CN/C=C(\C)N=C.C=O  42 ± 1  13 ± 1
C=CN[C@@H]1OC[C@@]1(C)N=C>>C=CNC=O.C=NC(=C)C  46 ± 1  -10 ± 1
C=NC(Cl)(Br)C#CN1CPC1>>C=NC#CC(Cl)(Br)N=C.C=P  49 ± 2  22 ± 1
CCC1C(=O)CC1(Cl)Cl>>C=C(Cl)Cl.CCC=C=O  53 ± 1  30 ± 1
C=C1C(=O)CP1N>>C=C=O.C=C=PN  54 ± 1  42 ± 1
C=C1CC12CNS2>>C=C1CC1=S.C=N  56 ± 2  13 ± 1
C=C(O)C1C=CO1>>C#C.C=C(O)C=O  63 ± 2  11 ± 1
C[C@@H]1OC[C@H]1P(C)Br>>C/C=C/P(C)Br.C=O  66 ± 1  11 ± 1